Calculated reactions and barriers (gas phase, electronic energies; relative to separate molecules; products apart, ions in contact)

C=[C:1]=[C:2]1NC1O.O/[CH:3]=C(/F)[SH:4]>>C=[CH:1][C@@:2]1([C@@H:3](O)C(F)=[S:4])N[C@H]1O
broken S4-H5; formed C1-H5, C2-C3
Ea = 15.6 ± 0.8 kcal/mol, reaction energy -56.8 ± 0.8 kcal/mol

O/[CH:3]=C(/F)[SH:4].OC1NC1=[C:2]=[CH2:1]>>O[C@@H]1N/C1=[C:2](\[CH3:1])[C@@H:3](O)C(F)=[S:4]
broken S4-H5; formed C1-H5, C2-C3
Ea = 16.1 ± 0.8 kcal/mol, reaction energy -49.3 ± 0.8 kcal/mol

C=[C:1]=C1[NH:2][CH:3]1O.O/[CH:4]=C(/F)[SH:5]>>C=[C:1](/C([NH2:2])=[CH:3]\O)[CH:4](O)C(F)=[S:5]
broken N2-C3, S5-H6; formed C1-C4, N2-H6
Ea = 22.0 ± 2.2 kcal/mol, reaction energy -69.8 ± 0.8 kcal/mol

O=[C:1]=C1CON[PH:2]1>>O=[CH:1]C1=[P:2]NOC1
broken P2-H3; formed C1-H3
Ea = 38.8 ± 0.5 kcal/mol, reaction energy -5.8 ± 0.5 kcal/mol

O=C=C1C[O:1][NH:2]P1>>O=C=C(C[O-:1])[PH]#[NH+:2]
broken O1-N2
Ea = 48.4 ± 2.1 kcal/mol, reaction energy 41.8 ± 2.1 kcal/mol

C(=[O:1])=[C:2]1CON[PH:3]1>>C1#[C:2]CON[PH:3][O:1]1
broken C2-P3; formed O1-P3
Ea = 56.6 ± 0.5 kcal/mol, reaction energy 45.6 ± 0.5 kcal/mol

O=[C:1]=[C:2]1CON[PH:3]1>>O=[C:1]1[CH:2]2CON[P:3]12
broken P3-H4; formed C1-P3, C2-H4
Ea = 59.0 ± 0.5 kcal/mol, reaction energy 11.4 ± 0.5 kcal/mol

O=[C:1]=C1P[NH:4][O:3][CH2:2]1>>O=[CH:1]C(P[N:4]=[O:3])=[CH2:2]
broken C2-O3, N4-H5; formed C1-H5
Ea = 63.4 ± 2.1 kcal/mol, reaction energy 16.2 ± 2.1 kcal/mol

CN1C[CH:1]([NH2:2])[NH:3]/C1=C\O>>CN1C[CH:1]=[N:3]/C1=C\O.[NH3:2]
broken C1-N2, N3-H4; formed N2-H4
Ea = 49.1 ± 0.7 kcal/mol, reaction energy 9.4 ± 0.7 kcal/mol

CN1C[CH:1]([NH2:2])[NH:3]/C1=C\O>>CN(C[CH:1]=[NH:2])/C(=C/O)[NH2:3]
broken C1-N3, N2-H4; formed N3-H4
Ea = 60.2 ± 0.6 kcal/mol, reaction energy 12.0 ± 0.6 kcal/mol

CN1C[CH:1]([NH2:2])[NH:3]/C1=[CH:4]\O>>CN(C[CH:1]=[NH:2])C(=[NH:3])[CH2:4]O
broken C1-N3, N2-H5; formed C4-H5
Ea = 63.3 ± 0.7 kcal/mol, reaction energy 2.2 ± 0.6 kcal/mol

CN1CC(N)[NH:1]/C1=[CH:2]\O>>CN1CC(N)[N:1]=C1[CH2:2]O
broken N1-H3; formed C2-H3
Ea = 71.3 ± 0.6 kcal/mol, reaction energy -13.7 ± 0.6 kcal/mol

CO[CH:1](NCC(C)C)[Cl:2]>>CO/[CH:1]=[NH+]\CC(C)C.[Cl-:2]
broken C1-Cl2
Ea = 11.5 ± 0.6 kcal/mol, reaction energy 2.3 ± 0.6 kcal/mol

CO[CH:1]([Cl:2])[NH:3]CC(C)C>>CO/[CH:1]=[N:3]/CC(C)C.[ClH:2]
broken C1-Cl2, N3-H4; formed Cl2-H4
Ea = 16.0 ± 0.6 kcal/mol, reaction energy 7.7 ± 0.6 kcal/mol

CC(C)C[NH:3][CH:2](Cl)[O:1]C>>CC(C)C/[N:3]=[CH:2]\Cl.C[OH:1]
broken O1-C2, N3-H4; formed O1-H4
Ea = 65.4 ± 0.6 kcal/mol, reaction energy 15.8 ± 0.6 kcal/mol

CO[CH:1]([Cl:2])[NH:3][CH2:4]C(C)C>>CC(C)[CH2:4][Cl:2].CO[CH:1]=[NH:3]
broken C1-Cl2, N3-C4; formed Cl2-C4
Ea = 73.0 ± 0.6 kcal/mol, reaction energy 7.7 ± 0.6 kcal/mol

COC(Cl)[NH:1][CH2:2][CH:3](C)C>>COC(Cl)[N:1]=[CH2:2].C[CH2:3]C
broken N1-H4, C2-C3; formed C3-H4
Ea = 104.0 ± 0.6 kcal/mol, reaction energy 27.0 ± 0.6 kcal/mol